Computed reactions and their energies (gas phase, no zero-point energy; reactants and products apart; closed-shell steps only; machine-learned potential)

C[C@@H](N)[C@@H](O)C(=O)O
* CC(N)C=O.O.[C-]#[O+], energy change 1.28 ± 0.02 eV
* C[C@@H](N)[C@H]1OC1(O)O, energy change 1.33 ± 0.02 eV
* C[C@H]1NC(O)(O)[C@@H]1O, energy change 1.04 ± 0.02 eV
* C=CC(O)C(=O)O.N, energy change 0.83 ± 0.02 eV  (loss of ammonia)
* CC(N)C(O)=C(O)O, energy change 0.97 ± 0.02 eV  ([1,3] hydrogen shift)

C/C=N\C(F)(Cl)SCC(C)=S
* CC1=CS[C@@](F)(Cl)N[C@@H](C)S1, energy change -0.60 ± 0.03 eV
* C=C/N=C(/F)SCC(C)=S.Cl, energy change 0.39 ± 0.03 eV  (loss of hydrogen chloride)
* CC(=S)C=S.CC/N=C(/F)Cl, energy change 0.59 ± 0.03 eV
* C=C/N=C(/F)Cl.CC(=S)CS, energy change 0.66 ± 0.03 eV
* C=C/N=C(\F)Cl.CC(=S)CS, energy change 0.73 ± 0.03 eV
* CC(=S)CS/C(F)=N\C(C)Cl, energy change -0.39 ± 0.03 eV  ([1,3] shift of a group)
* C/C=N\C(F)(CC(C)=S)SCl, energy change 0.01 ± 0.03 eV

C/C=C(\O)C(N)NNC
* C/C=C(O)/C=N/NC.N, energy change 0.03 ± 0.03 eV  (loss of ammonia)
* C/C=C(\O)C=N.CNN, energy change 0.85 ± 0.03 eV
* C/C=C(\O)C(N)N.C=N, energy change -0.20 ± 0.03 eV
* CC=C=C(N)NNC.O, energy change 1.18 ± 0.03 eV  (loss of water)
* CC=C=O.CNNCN, energy change 0.99 ± 0.03 eV

BCC(CC)C(C)C
* BC(C)C.C=CCC, energy change 1.14 ± 0.02 eV
* B/C=C/CC.CCC, energy change 0.71 ± 0.02 eV
* BC.CCC=C(C)C, energy change 0.81 ± 0.02 eV
* BC.C/C=C/C(C)C, energy change 0.84 ± 0.02 eV

CC(=O)C1=CS1
* CC1=C(C=S)O1, energy change 1.23 ± 0.02 eV
* CC(=C=O)C=S, energy change -1.50 ± 0.02 eV
* CC(=O)C=C=S, energy change -1.49 ± 0.02 eV
* O=C1CCC1=S, energy change -1.11 ± 0.02 eV
* CC(=O)C1[C]S1, energy change 0.55 ± 0.02 eV  ([1,2] shift of a group)
* C/C(O)=C1/[C]S1, energy change 1.06 ± 0.02 eV  ([1,4] hydrogen shift)
* O=C1CC12CS2, energy change 0.03 ± 0.02 eV
* C1=C(C2CO2)S1, energy change 1.25 ± 0.02 eV

CC1(F)NC1=S
* CC1(F)SC1=N, energy change -0.44 ± 0.02 eV  ([1,3] shift of a group)
* CC(=N)C(F)=S, energy change -0.88 ± 0.02 eV
* CC1(F)N=C1S, energy change -0.01 ± 0.02 eV  ([1,3] hydrogen shift)
* CC1=NC1=S.F, energy change 0.51 ± 0.02 eV  (loss of hydrogen fluoride)
* CC(=S)C(=N)F, energy change -0.97 ± 0.02 eV
* C=C1NC1=S.F, energy change 1.21 ± 0.02 eV  (loss of hydrogen fluoride)

BN(C)CC(C)O
* CC1CN(C)BO1.[H][H], energy change -0.62 ± 0.02 eV  (loss of hydrogen)
* CN1BCC(O)C1.[H][H], energy change 0.58 ± 0.02 eV  (loss of hydrogen)
* BN(C)CC=C.O, energy change 0.71 ± 0.02 eV  (loss of water)
* BN(C)/C=C/C.O, energy change 0.53 ± 0.02 eV  (loss of water)
* BNC.C=C(C)O, energy change 0.63 ± 0.02 eV
* BN(C)C.CC=O, energy change 0.67 ± 0.02 eV  (loss of acetaldehyde)
* BN(C)C(O)CC, energy change -0.13 ± 0.02 eV

CC(C)(F)C(C)(C)F
* C=C(C)C(C)(C)F.F, energy change 0.76 ± 0.02 eV  (loss of hydrogen fluoride)
* CC(CF)C(C)(C)F, energy change 0.26 ± 0.02 eV
* CC(C)=C(C)F.CF, energy change 1.40 ± 0.02 eV  (loss of fluoromethane)

C=C1CNC(S)=C1C
* C=C1C[NH2+]C([S-])=C1C, energy change 0.49 ± 0.02 eV  ([1,3] hydrogen shift)
* C=C1CNC(=S)C1C, energy change -0.52 ± 0.02 eV
* CC(C(=N)S)=C1CC1, energy change 1.09 ± 0.02 eV  ([1,5] shift of a group)
* CC1=C(C)C(S)=NC1, energy change -0.47 ± 0.02 eV  ([1,5] hydrogen shift)
* C=C=C(C)/C(S)=[NH+]/[CH2-], energy change 2.49 ± 0.02 eV  (ring opening)

C=C1C(=N)P1N.C=NC1(C)[BH2-][NH2+]1
* C=NC1(C)[NH2+][BH-]1CC1=C(N)P1N, energy change -1.97 ± 0.04 eV  (addition)

FC(Cl)(Cl)C1(Cl)NO1
* O=C(NCl)C(F)(Cl)Cl, energy change -1.55 ± 0.02 eV
* O=C(Cl)NC(F)(Cl)Cl, energy change -2.95 ± 0.02 eV
* [O-]/[NH+]=C(/Cl)C(F)(Cl)Cl, energy change -0.02 ± 0.02 eV  (ring opening)

CC1(Cl)BC1.N=C=C(Cl)CO
* CC(C)(Cl)BC(O)C(Cl)=C=N, energy change -1.91 ± 0.03 eV